Lowest calculated barriers found (gas phase, electronic energies; products apart; closed-shell steps only)

From CC(=O)OCN
→ C=N.CC(=O)O: activation energy 29 ± 1 kcal/mol   ΔE +19 ± 1 kcal/mol
→ C=O.CC(N)=O: activation energy 53 ± 1 kcal/mol   ΔE +19 ± 1 kcal/mol
→ CC1(O)NCO1: activation energy 68 ± 1 kcal/mol   ΔE +28 ± 1 kcal/mol
→ C=C(O)OCN: activation energy 73 ± 1 kcal/mol   ΔE +27 ± 1 kcal/mol
→ C=C=O.NCO: activation energy 78 ± 1 kcal/mol   ΔE +42 ± 1 kcal/mol

* * *

From CC(=O)OCc1ccc(C)cc1
→ C=C1C=CC(C)=CC1OC(C)=O: activation energy 56 ± 1 kcal/mol   ΔE +29 ± 1 kcal/mol
→ CC=O.Cc1ccc(C=O)cc1: activation energy 74 ± 1 kcal/mol   ΔE +26 ± 1 kcal/mol
→ C=C=O.Cc1ccc(CO)cc1: activation energy 77 ± 1 kcal/mol   ΔE +41 ± 1 kcal/mol

* * *

From C#CCOC(C)=O
→ C=C=COC(C)=O: activation energy 44 ± 1 kcal/mol   ΔE 0 ± 1 kcal/mol
→ CC(=O)OC1=CC1: activation energy 68 ± 1 kcal/mol   ΔE +21 ± 1 kcal/mol
→ C#CCOC(=C)O: activation energy 75 ± 1 kcal/mol   ΔE +26 ± 1 kcal/mol
→ CC(=O)/C=C1/CO1: activation energy 75 ± 1 kcal/mol   ΔE +10 ± 1 kcal/mol
→ C#CCO.C=C=O: activation energy 76 ± 1 kcal/mol   ΔE +40 ± 1 kcal/mol
→ C#CC(C)=O.C=O: activation energy 81 ± 1 kcal/mol   ΔE +32 ± 1 kcal/mol
→ C=C1COC(=O)C1: activation energy 86 ± 2 kcal/mol   ΔE -29 ± 1 kcal/mol
→ CC1OC=C=CO1: activation energy 88 ± 1 kcal/mol   ΔE +41 ± 1 kcal/mol
→ CC1(O)C=C=CO1: activation energy 97 ± 2 kcal/mol   ΔE +47 ± 1 kcal/mol
→ C[C]OC=C=CO: activation energy 116 ± 1 kcal/mol   ΔE +82 ± 1 kcal/mol